[1,3] hydrogen shift: 15 computed examples (gas phase, electronic energies; closed-shell steps only; machine-learned potential, ±3 kJ/mol)

barrier, reaction energy in kJ/mol
C[C@H](CN)N[C@H](C)CO → [CH2-][C@H](CO)[NH2+][C@H](C)CN: 290, 277
C=C=C(CC)PC → C=C/C(CC)=P/C: 192, -56
CC1=C(C)[SiH](S)C(=O)CO1 → CC1=C(C)[SiH](S)C(O)=CO1: 267, -13
CC(C#N)C=O → C/C(C#N)=C/O: 283, 1
C=C1C=C(O)CN1 → CC1=NCC(O)=C1: 271, -37
NC(=O)COS(=O)(=O)[O-] → N/C(O)=C\OS(=O)(=O)[O-]: 285, 131
N#CC(CC(N)=O)OC(F)(F)F → N#CC(/C=C(/N)O)OC(F)(F)F: 277, 93
CC(=O)NCC([SiH3])C#N → C/C(O)=N\CC([SiH3])C#N: 203, 57
CC1SCOC1=S → CC1=C(S)OCS1: 263, 45
C=C(N)C(Cl)(CO)B(O)CC → CCB(O)C(Cl)(CO)C(C)=N: 276, -13
COC[NH+]=C=NC[N+](=O)[O-] → COC[NH+]=C=N/C=[N+](\[O-])O: 240, 21
CC1C=[N+]([BH2-]C(=N)C(C)C)C=N1 → CC1CN(BC(=N)C(C)C)C=N1: 134, -99
CC(=O)CC(C#N)CC#N → C/C(O)=C/C(C#N)CC#N: 306, 48
C=N[C@](C)(S)[C@H](F)NC → C=[NH+][C@](C)([S-])[C@H](F)NC: 140, 88
CCCCC(CCC)C(C)=O → C=C(O)C(CCC)CCCC: 283, 50